Isomers, calculated energies in kcal/mol (gas phase, no zero-point energy; best shapes found; from a machine-learned potential, ±0.8 kcal/mol)

CCc1ccc(NC(C)=O)s1 < C/C=C1/C=CC(NC(C)=O)S1 < CCc1ccc(/N=C(/C)[O-])[sH+]1
0.0, 12.5, 61.2